Calculated barriers (electronic energies, gas phase)

reaction, barrier (kcal/mol)
O=C1N=CCSC1O>>O=CSC[CH-][N+]#CO,52 ± 1
O=C1N=CCSC1O>>O=C1SCCN=C1O,55 ± 1
O=C1N=CCSC1O>>O=CC(=O)/N=C\CS,56 ± 1
O=C1N=CCSC1O>>O=C1N[C@@H]2CS[C@H]1O2,59 ± 1
O=C1N=CCSC1O>>OC1=C(O)SCC=N1,73 ± 1
O=C1N=CCSC1O>>O=C/N=C\CSC=O,90 ± 1
C#C[C@@]1(F)CC[C@H]1C>>C=C=C(F)CCC=C,46 ± 1
C#C[C@@]1(F)CC[C@H]1C>>C#CC1=C(C)CC1.F,63 ± 1
C#C[C@@]1(F)CC[C@H]1C>>C#CC1=CCC1C.F,64 ± 1
C=C/C(CCN)=N/C>>C=CC(=C)NC.C=N,49 ± 1
C=C/C(CCN)=N/C>>C/N=C1\CCNC1C,58 ± 1
C=C/C(CCN)=N/C>>C/C=C(\CC=[NH2+])[N-]C,61 ± 2
C=C/C(CCN)=N/C>>C=CC(C=C)=NC.N,62 ± 1
C=C/C(CCN)=N/C>>C=N/C(=C\C)CCN,70 ± 1
C=C/C(CCN)=N/C>>C=CC(=C)N=C.CN,75 ± 2